Calculated reactions, lowest barriers found (gas phase, electronic energies; relative to separate molecules; products apart, ions in contact; closed-shell steps only)

product, barrier, reaction energy (kcal/mol)

Reactions of COC1=CC(=O)NC1=O.O=CO
COC1(OC=O)CC(=O)NC1=O	27.7 ± 0.9	-12.8 ± 0.8
CO[C@@H]1C(=O)NC(=O)[C@H]1OC=O	48.0 ± 0.8	-4.4 ± 0.8
Reactions of C[C@@H]1C[C@@H](Cl)C(S)=CS1
CC(Cl)C/C=C(/S)C=S	60.4 ± 0.6	18.2 ± 0.6
C[C@@H]1C[C@@H](Cl)C(=S)CS1	60.8 ± 0.6	1.2 ± 0.6
C=CC.S=C/C(S)=C\Cl	66.3 ± 0.6	46.6 ± 0.6
C=CC[C@@H](Cl)[C@@H](S)C=S	66.6 ± 0.6	27.0 ± 0.6
C/C=C/C(Cl)/C(S)=C\S	75.6 ± 2.1	23.6 ± 0.6
CC1CC(Cl)=C([SH2+])[CH-]S1	83.3 ± 0.7	79.8 ± 0.6
Reactions of C=C(F)C(C)(F)OCN
C=C(F)C(C)(O)F.C=N	46.2 ± 0.7	18.1 ± 0.6
C=C(F)C(=C)OCN.F	54.1 ± 0.6	16.2 ± 0.6
C/C(F)=C(/C)F.NC=O	54.7 ± 0.6	-2.5 ± 0.6
C/C(F)=C(/F)CN.C=O	63.8 ± 0.6	27.1 ± 0.6
C#CC(C)(F)OCN.F	83.1 ± 0.6	32.9 ± 0.6
Reactions of CCN=C=N.CS
CC/N=C(/N)SC	30.8 ± 0.5	-21.7 ± 0.5
CCNC(=N)SC	35.3 ± 0.5	-24.2 ± 0.5
CCNC#N.CS	49.4 ± 0.6	-4.0 ± 0.5
CCNC(=N)CS	72.9 ± 0.5	-24.0 ± 0.5
Reactions of N#CCN=C=N
C=NC#N.[C-]#[NH+]	50.1 ± 0.4	37.2 ± 0.4
C=C=NNC#N	56.8 ± 0.5	43.1 ± 0.4
N#C/C=N\[C]N	72.0 ± 0.4	25.3 ± 0.4
N=C=NC1C=N1	79.8 ± 0.5	37.2 ± 0.4
N#CCNC#N	79.9 ± 0.4	-1.9 ± 0.4
N#C/C=N\C=N	85.3 ± 0.4	7.2 ± 0.4
Reactions of C[C@@H](F)[C@H]1CN[C@H]1N
C=CC(C)F.N=CN	49.0 ± 0.6	3.1 ± 0.6
C[C@@H](F)[C@H](C=N)CN	52.3 ± 0.6	-10.1 ± 0.6
C=C[C@H]1CN[C@H]1N.F	57.3 ± 0.6	15.2 ± 0.6
C=N.CC(F)/C=C\N	58.8 ± 0.6	13.3 ± 0.6
C[C@@H](F)[C@@H]1C=NC1.N	58.9 ± 0.6	14.9 ± 0.6
C/C=C1\CNC1N.F	59.8 ± 0.6	15.5 ± 0.6
CC(F)CCNC=N	88.0 ± 0.6	-18.4 ± 0.6
Reactions of CCC#C[C@@]1(O)C[C@H]1C
C=CCC(O)=C=CCC	38.5 ± 0.4	-4.8 ± 0.4
CCC#CC(=O)C(C)C	59.5 ± 2.0	-21.0 ± 0.4
Reactions of C=CC=C.O=C1C=C(C2CO2)C(=O)N1
O=C1NC(=O)[C@@]2([C@@H]3CO3)CC=CC[C@@H]12	12.7 ± 1.0	-44.9 ± 1.0
C/C=C\COC1=NC(=O)C=C1C1CO1	44.2 ± 1.0	6.4 ± 1.0
C/C=C\CC1(C2=CC(=O)NC2=O)CO1	51.6 ± 1.0	-25.8 ± 1.0
C=C=CC[C@@]1(O)NC(=O)C=C1[C@H]1CO1	51.7 ± 1.0	10.5 ± 1.0
C=C[C@@H]1C[C@]2([C@H]3CO3)C=C(NC2=O)O1	60.1 ± 1.0	50.9 ± 1.0
Reactions of C=CC(=C)OC.CN=C=N
C=C(OC)C(C)N(C)C#N	35.4 ± 0.7	-23.1 ± 0.7
C/N=C1\CC(OC)=CCN1	39.0 ± 0.7	-34.0 ± 0.7
C=CC(C)(OC)C(=N)N=C	43.5 ± 0.7	-13.7 ± 0.7
C=CC(CN(C)C#N)OC	44.0 ± 0.7	-15.8 ± 0.7
C=NC(=N)C(C)C(=C)OC	45.9 ± 0.7	-19.6 ± 0.7
Reactions of N#CC1(Br)CN1.O=NC(O)NO
N=C(O[C@@H](N=O)NO)[C@@]1(Br)CN1	44.4 ± 0.9	-9.9 ± 0.8
N=C(ON[C@@H](O)N=O)[C@@]1(Br)CN1	45.0 ± 0.9	-15.5 ± 0.8
Reactions of C=CCN=C=C(CCC)SC
C=CCC(C#N)(CCC)SC	20.8 ± 0.8	-30.2 ± 0.8
C=C/C=N\[C]C(CCC)SC	57.6 ± 0.8	15.3 ± 0.8
C#C.C=N/C=C(/CCC)SC	67.3 ± 0.8	31.4 ± 0.8
C=C=C.CCCC(=C=N)SC	88.2 ± 0.8	29.6 ± 0.8
Reactions of O=C(Cl)CCc1ccccc1.[CH2-][S+](C)C
C[S+](C)CC(=O)CCc1ccccc1.[Cl-]	3.2 ± 1.1	-22.0 ± 1.1